Isomers by computed energy, kJ/mol (gas phase, no zero-point energy; best shapes found; machine-learned potential)

isomer,energy
CC1=C(C)SCO1,0
CC(=S)C1(C)CO1,80 ± 2
C=[S+]/C(C)=C(/C)[O-],103 ± 2
C=C=C(C)SCO,113 ± 2
CC1=[S+][CH-]OC1C,176 ± 2

isomer,energy
CC(=O)NCO[SiH2]C1CCC1,0
C/C(O)=N\CO[SiH2]C1CCC1,56 ± 3
C=C(O)NCO[SiH2]C1CCC1,106 ± 3

isomer,energy
CCC1=C(C)CBO1,0
CC=C=C(C)CBO,93 ± 2
CCC1=[O+][BH2-]C=C1C,94 ± 2
C=C1C[BH2-][O+]=C1CC,146 ± 2
CCC1=[O+][BH-]=CC1C,168 ± 2

isomer,energy
COC1CN=CCP1,0
CO/C=C\N=C/CP,68 ± 2
C=C=NCC(P)OC,111 ± 2

isomer,energy
C#CC1=C/C(=C/C=N)CCN1,0
C=C=C1C=C(CC=N)CC=N1,7 ± 3
C#CC1=NCCC(CC=N)=C1,24 ± 3
C#CC1=CC(CC=N)CC=N1,30 ± 3

isomer,energy
CCO[SiH](Cl)C1CC1,0
C/C=C/[SiH2]OCCCl,151 ± 2
CC(Cl)O[SiH2]C1CC1,158 ± 2
C=CC[SiH2]OCCCl,161 ± 2
ClCCO[SiH2]C1CC1,184 ± 2

isomer,energy
C=CSCC(N)=O,0
CC1OC(N)=CS1,56 ± 2
C/C=[S+]\C=C(\N)[O-],109 ± 2
CC(O)SC=C=N,136 ± 2
CC1=[S+][CH-]C(N)O1,203 ± 2

isomer,energy
[SiH3]OCc1ccc(Cl)cc1,0
ClC1=CC2[SiH2]OCC2=CC1,39 ± 3
[SiH3]OC=C1C=CC(Cl)C=C1,92 ± 3
ClC1=CCC2=CC1[SiH2]OC2,187 ± 3

isomer,energy
COC(C)C(=N)Cl,0
COCCC(=N)Cl,7 ± 2
CO/C(C)=C(/N)Cl,37 ± 2
CO[C@H]1C[C@@]1(N)Cl,74 ± 2
COC(Cl)C[C]N,155 ± 2

isomer,energy
C=CCC(O)C(=O)O,0
C[C@H]1C[C@H](C(=O)O)O1,30 ± 1
CC1CC(=C(O)O)O1,147 ± 1